Calculated relative energies of isomers, kJ/mol (electronic energies, gas phase; best shapes found; ±2 kJ/mol)

| isomer | energy |
|---|---|
| C#CN1COC(O)C1 | 0 |
| C#CN(CO)CC=O | 22 |
| C=COC=C=NCO | 44 |